Lowest calculated barriers found (gas phase, electronic energies; reactants and products apart; closed-shell steps only)

ClC1=NOC1.SC1=NC1Cl

| product | reaction energy (eV) | barrier (eV) | kind |
|---|---|---|---|
| ClC1=NOC1.S=C1NC1Cl | -0.02 ± 0.03 | 1.08 ± 0.03 | hydrogen shift, carried by another molecule |
| S[C@]1(N2OC=C2Cl)N[C@@H]1Cl | -0.38 ± 0.03 | 1.45 ± 0.03 | addition |


CCONCF

| product | reaction energy (eV) | barrier (eV) | kind |
|---|---|---|---|
| C=NOCC.F | +0.21 ± 0.02 | 2.13 ± 0.02 | loss of hydrogen fluoride |
| CCO.N=CF | -1.03 ± 0.02 | 2.76 ± 0.02 | loss of ethanol |
| CCOCNF | +0.61 ± 0.02 | 3.15 ± 0.02 |  |


CC(=O)OCC1(C)[O+]=C1C

| product | reaction energy (eV) | barrier (eV) | kind |
|---|---|---|---|
| CC(=O)C1(C)COC(C)=[O+]1 | -1.61 ± 0.02 | 0.14 ± 0.02 |  |
| CC(=O)OCC(C)(C)C#[O+] | -1.12 ± 0.02 | 0.72 ± 0.02 |  |


FC1=COCN1.F[C@]12C[C@H]1P2

| product | reaction energy (eV) | barrier (eV) | kind |
|---|---|---|---|
| F[C@]1(P2[C@@H]3C[C@@]32F)COCN1 | -1.34 ± 0.03 | 1.60 ± 0.04 | addition |
| F[C@@]1(P2[C@@H]3C[C@@]32F)COCN1 | -1.36 ± 0.03 | 1.70 ± 0.03 | addition |


O=C(CBr)C1CC1

| product | reaction energy (eV) | barrier (eV) | kind |
|---|---|---|---|
| BrCC1=CCCO1 | -0.12 ± 0.02 | 2.43 ± 0.02 | [1,3] shift of a group |
| O/C(=C/Br)C1CC1 | +0.58 ± 0.02 | 2.80 ± 0.02 | [1,3] hydrogen shift |
| OC(CBr)=C1CC1 | +0.95 ± 0.02 | 3.31 ± 0.02 | [1,3] hydrogen shift |
| C1CC1.O=C=CBr | +1.68 ± 0.02 | 3.93 ± 0.02 |  |


CC[C@]1(C)C[C@]1(C)OC

| product | reaction energy (eV) | barrier (eV) | kind |
|---|---|---|---|
| CCC(C)(CC)C(C)=O | -1.36 ± 0.02 | 3.13 ± 0.09 |  |
| C/C=C(\C)C(C)(C)OC | -0.36 ± 0.02 | 3.18 ± 0.02 |  |
| C=C1CC1(C)CC.CO | +1.20 ± 0.02 | 3.35 ± 0.02 | loss of methanol |
| C/C=C(/C)C(C)(C)OC | -0.26 ± 0.02 | 3.36 ± 0.02 |  |
| C=O.CC[C@]1(C)C[C@H]1C | +0.47 ± 0.02 | 4.13 ± 0.09 | loss of formaldehyde |


OC#CCCS

| product | reaction energy (eV) | barrier (eV) | kind |
|---|---|---|---|
| C=C=CO.C=S | +0.94 ± 0.02 | 1.82 ± 0.02 |  |
| O[C]C1CCS1 | +0.69 ± 0.02 | 1.96 ± 0.09 |  |
| OC1[C-]2CC[S+]21 | +1.19 ± 0.02 | 2.23 ± 0.09 |  |
| OC1=CCCS1 | -1.74 ± 0.02 | 2.26 ± 0.02 |  |
| O=C=CCCS | -1.26 ± 0.02 | 2.68 ± 0.02 |  |
| C=CC#CO.S | +0.84 ± 0.02 | 3.18 ± 0.02 | loss of hydrogen sulfide |
| O[C]/C=C\CS | +0.99 ± 0.02 | 3.24 ± 0.02 | [1,2] hydrogen shift |


B/N=C(C)\C(F)=N\C1(C)CC1

| product | reaction energy (eV) | barrier (eV) | kind |
|---|---|---|---|
| B/N=C(/C)C(F)/N=C(/C)C=C | -0.11 ± 0.03 | 2.36 ± 0.09 |  |